Loss of methane, calculated (electronic energies, gas phase; products apart, ions in contact; closed-shell steps only; machine-learned potential)

reaction energy in kcal/mol
C=CC/C=C(/C)CC → C.C=C/C=C/C(=C)C: 10.9 ± 0.3
CSC(C)(O)C#CS → C.CSC(=O)C#CS: 1.4 ± 0.6
CC1(CO)C=C(O)NC1 → C.OCC1=CC(O)=NC1: 4.6 ± 0.6
C[BH2-][O+](C)Cc1ccc(C)cc1 → C.CBOCc1ccc(C)cc1: -40.3 ± 0.8
COc1ccc(C(C)(C)C[OH2+])cc1 → C.C[O+]=C1C=CC(=C(C)CO)C=C1: 0.6 ± 0.5
C[C@@H](N)C[C@](C)([SiH3])CC=O → C.CC([SiH3])(CC=N)CC=O: 15.6 ± 0.7